Calculated reaction energies (electronic energies, gas phase; products apart; closed-shell steps only; ±0.6 kcal/mol)

{"reactant": "CC(C)=C(C)POCO", "reactions_kcal_mol": [{"product": "CC(=P)C(C)C.O=CO", "reaction_energy": 5.7, "type": "loss of formic acid"}, {"product": "C=O.CC(C)=C(C)PO", "reaction_energy": 14.6, "type": "loss of formaldehyde"}, {"product": "C.CC(C)=C=POCO", "reaction_energy": 23.1, "type": "loss of methane"}]}

{"reactant": "CC1(F)COCSC1", "reactions_kcal_mol": [{"product": "CC1=CSCOC1.F", "reaction_energy": 14.9, "type": "loss of hydrogen fluoride"}, {"product": "C=C1COCSC1.F", "reaction_energy": 18.8, "type": "loss of hydrogen fluoride"}, {"product": "CC(C)(F)COC=S", "reaction_energy": 2.8}, {"product": "CC(C)(F)CSC=O", "reaction_energy": -9.4}, {"product": "C=O.CCC1(F)CS1", "reaction_energy": 30.2, "type": "loss of formaldehyde"}, {"product": "[CH2-][S+]1CC(F)(CO)C1", "reaction_energy": 58.9}]}

{"reactant": "COC(=O)C(=O)C1=C(Cl)CC1", "reactions_kcal_mol": [{"product": "C=C(Cl)C(=C)C(=O)C(=O)OC", "reaction_energy": -2.9, "type": "ring opening"}, {"product": "COC(=O)C(=O)[C@@]12C[C@@H]1[C@H]2Cl", "reaction_energy": 15.8}, {"product": "C=O.O=CC(=O)C1=C(Cl)CC1", "reaction_energy": 33.2, "type": "loss of formaldehyde"}, {"product": "COC(=O)/C(O)=C1\\CC=C1Cl", "reaction_energy": 2.9, "type": "[1,5] hydrogen shift"}, {"product": "COC=O.O=C=C1CC=C1Cl", "reaction_energy": 32.0}]}

{"reactant": "CCC(=C=S)NC1CN1OC", "reactions_kcal_mol": [{"product": "CC/C(C=S)=N\\C1CN1OC", "reaction_energy": -10.4, "type": "[1,3] hydrogen shift"}, {"product": "CCC#CS.CON1CC1=N", "reaction_energy": 36.8}, {"product": "CCC(=C=S)NC1=NC1.CO", "reaction_energy": -13.5, "type": "loss of methanol"}]}